Calculated reactions, lowest barriers found (gas phase, no zero-point energy; reactants and products apart; closed-shell steps only)

product, reaction energy, barrier (kJ/mol)

Reactions of CC=C=C(CC(C)O)SC
C=C(/C=C/C)SC.CC=O	+18 ± 3	155 ± 3
C=S.CCC#CCC(C)O	+118 ± 3	189 ± 3
CCC1=C(SC)CC(C)O1	-105 ± 3	268 ± 3
C/C=C(\C)C(=S)CC(C)O	-67 ± 3	314 ± 3
C=CCC(=C=CC)SC.O	+74 ± 3	316 ± 3
CC=C=C(C)SC.CC=O	+63 ± 3	377 ± 3
C.CC=C=C(CC=O)SC	+60 ± 3	382 ± 3

Reactions of CC1CC(N)=C([SiH2]O)O1
C[C@H]1C[C@@]1(N)C(=O)[SiH2]O	+44 ± 3	231 ± 9
CC/C=C(/N)C(=O)[SiH2]O	+12 ± 3	285 ± 3
C[C@H]1CC(N)=C[Si@H](O)O1	-212 ± 3	290 ± 3
C=CCC(N)C(=O)[SiH2]O	+45 ± 3	299 ± 3
C/C=C\C(N)C(=O)[SiH2]O	+41 ± 3	303 ± 3
CC(C)OC(=C=N)[SiH2]O	+108 ± 3	432 ± 3

Reactions of CC(C)=CC=N
C=C(C)/C=C\N	+15 ± 2	194 ± 2
CC1(C)C=CN1	+83 ± 2	241 ± 2
C[C@H]1C[C@H]1C=N	+45 ± 2	309 ± 2

Reactions of C[C@@H](N)C(=O)C(=O)[C@H](C)O
CC(N)C(O)=C=O.CC=O	+156 ± 3	229 ± 3
C=CN.CC(O)C(O)=C=O	+197 ± 3	244 ± 3

Reactions of C=C(CC)/C(C)=N/N
CCC1=C(C)N(N)C1	+95 ± 2	195 ± 2
C.C=C([C]N=N)CC	+183 ± 2	352 ± 2
CC/C(C)=C(/C)N=N	+22 ± 2	367 ± 2

Reactions of N/C(Cl)=C\P.O=C(S)C(O)F
N=C(Cl)CP.O=C(S)C(O)F	-21 ± 3	43 ± 3
N=C(Cl)[C@H](P)[C@](O)(S)[C@H](O)F	-55 ± 3	80 ± 3
N[C@H](Cl)[C@H](P)OC(=S)[C@@H](O)F	-35 ± 3	158 ± 3
O=C(N/C(Cl)=C\P)C(O)F.S	-16 ± 3	162 ± 3
NC(Cl)(CP)O/C(S)=C(\O)F	+16 ± 3	177 ± 3